Calculated reactions (gas phase, no zero-point energy; relative to separate molecules; closed-shell steps only; from a machine-learned potential, ±4 kJ/mol)

CC#CC(=O)S.F[C@@H]1CN2C[C@@H]12
→ CC(=C=C(O)S)[C@@H]1[C@H]2[C@H](F)CN21: activation energy 266 kJ/mol
→ CC(=C=C(O)S)[C@H]1[C@@H](F)[C@@H]2CN21: activation energy 295 kJ/mol